Isomers by computed energy, kJ/mol (gas phase, no zero-point energy; best shapes found; ±2 kJ/mol)

isomer,energy
COC1SCN=C1N,0
C/N=C(/N)C(=S)OC,39
C=NC(N)C(=S)OC,81
C=N[C@@]1(N)S[C@@H]1OC,121
C=NC(=[NH2+])C([S-])OC,173

isomer,energy
O=C1SONN1F,0
FC1(N2NO2)OS1,88
[O-]/[NH+]=N/C(=S)OF,103
[O-]/[NH+]=N\C(=S)OF,118
FOC(=S)N1NO1,317